Loss of nitrogen: 6 computed examples (gas phase, electronic energies; closed-shell steps only; machine-learned potential)

(barrier; kcal/mol)
C=C=C/C(=C/CC)N=N → C=CC=C=CCC.N#N: 19.5 ± 0.6
OC1=CN=NC1 → N#N.OC1=CC1: 68.2 ± 2.1
C=CC1=C(SN=N)C1C → C=C[C@@H]1C(=S)[C@H]1C.N#N: 1.5 ± 0.7
C=CC1=C(SN=N)C1C → C=CC1=C(S)C1C.N#N: 21.4 ± 0.7
C=CC1=C(SN=N)C1C → C=C[C@@H]1C(=S)[C@@H]1C.N#N: 1.2 ± 0.7
N=NC#COCF → C#COCF.N#N: 56.3 ± 0.6